Easiest reactions found, calculated (electronic energies, gas phase; products apart; closed-shell steps only)

# C=C([C@H](C)Br)[C@@](S)(CC)SC

| product | barrier (kcal/mol) | reaction energy (kcal/mol) |
|---|---|---|
| C=C(C(=S)CC)C(C)Br.CS | 39 ± 1 | 16 ± 1 |
| C=S.CC/C(S)=C(\C)C(C)Br | 40 ± 1 | 20 ± 1 |
| CC[C@]1(SC)S[C@@]1(C)[C@H](C)Br | 60 ± 1 | -11 ± 1 |
| C=C([SH+][C-](CC)SC)C(C)Br | 89 ± 2 | 54 ± 1 |


# NCC1CNNC1

| product | barrier (kcal/mol) | reaction energy (kcal/mol) |
|---|---|---|
| C=C1CNNC1.N | 72 ± 1 | 18 ± 1 |
| C1=CNNC1.CN | 85 ± 2 | 24 ± 1 |
| [CH2-]/[NH+]=N/CCCN | 94 ± 1 | 25 ± 1 |
| C=N.N/C=C\CN | 98 ± 2 | 8 ± 1 |
| C1CNNC1.C=N | 105 ± 1 | 26 ± 1 |


# CC#CC1COO1

| product | barrier (kcal/mol) | reaction energy (kcal/mol) |
|---|---|---|
| C=O.CC#CC=O | 25 ± 2 | -54 ± 1 |
| C#CC(C)=O.C=O | 59 ± 1 | -55 ± 1 |
| C=C=C=CCOO | 66 ± 1 | 2 ± 1 |